Calculated relative energies of isomers, kcal/mol (electronic energies, gas phase; best shapes found; ±0.6 kcal/mol)

| isomer | energy |
|---|---|
| O=C(O)CNF | 0.0 |
| OC(O)=CNF | 25.2 |
| OC1(O)CN1F | 35.1 |

---

| isomer | energy |
|---|---|
| CS(=O)(=O)c1ccnc(O)c1 | 0.0 |
| CS(=O)(=O)c1cc[nH]c(=O)c1 | 0.8 |
| C=S(=O)(O)c1ccnc(O)c1 | 47.4 |